Calculated reactions, lowest barriers found (gas phase, no zero-point energy; products apart; closed-shell steps only)

reactant: NN1C=C=CCC1CO
product: NN1[C@@H]2CC=C[C@H]1OC2
barrier: 39.0 ± 0.7 kcal/mol
reaction energy: -47.3 ± 0.7 kcal/mol

reactant: NN1C=C=CCC1CO
product: C=C1CC=C=CN1N.O
barrier: 72.4 ± 0.6 kcal/mol
reaction energy: 6.8 ± 0.6 kcal/mol

reactant: NN1C=C=CCC1CO
product: C=O.NN1C=C=CCC1
barrier: 87.1 ± 0.6 kcal/mol
reaction energy: 20.9 ± 0.6 kcal/mol

---

reactant: C=C1OC(=O)N(C)C1=O
product: C=C=O.CN=C=O.[C-]#[O+]
barrier: 72.5 ± 0.6 kcal/mol
reaction energy: 48.1 ± 0.6 kcal/mol

reactant: C=C1OC(=O)N(C)C1=O
product: C=C1OC(OC)=NC1=O
barrier: 83.2 ± 0.6 kcal/mol
reaction energy: 27.0 ± 0.6 kcal/mol

reactant: C=C1OC(=O)N(C)C1=O
product: C=[N+]1C(=O)OC(C)=C1[O-]
barrier: 90.4 ± 0.6 kcal/mol
reaction energy: 49.1 ± 2.1 kcal/mol

reactant: C=C1OC(=O)N(C)C1=O
product: C#CC(=O)N(C)C(=O)O
barrier: 90.5 ± 0.7 kcal/mol
reaction energy: 36.7 ± 0.6 kcal/mol

---

reactant: CCO/C(=C/O)CBr
product: Br.C=C(C=O)OCC
barrier: 22.8 ± 0.6 kcal/mol
reaction energy: 7.1 ± 0.6 kcal/mol

reactant: CCO/C(=C/O)CBr
product: C=C(OCC)C(O)Br
barrier: 40.8 ± 2.1 kcal/mol
reaction energy: -5.2 ± 0.6 kcal/mol

reactant: CCO/C(=C/O)CBr
product: C=C.O=C(CO)CBr
barrier: 50.2 ± 0.6 kcal/mol
reaction energy: 8.3 ± 0.6 kcal/mol

reactant: CCO/C(=C/O)CBr
product: CCOC(C=O)CBr
barrier: 66.7 ± 0.6 kcal/mol
reaction energy: -5.2 ± 0.6 kcal/mol

reactant: CCO/C(=C/O)CBr
product: CCO/C(C=O)=C\Br.[H][H]
barrier: 68.0 ± 0.6 kcal/mol
reaction energy: 27.6 ± 0.6 kcal/mol

reactant: CCO/C(=C/O)CBr
product: C=C.O/C=C(/O)CBr
barrier: 68.3 ± 0.6 kcal/mol
reaction energy: 17.9 ± 0.6 kcal/mol

---

reactant: N#Cc1cc(=O)[nH]c(=O)[nH]1
product: N#Cc1cc(=O)[nH]c(O)n1
barrier: 44.8 ± 0.7 kcal/mol
reaction energy: 8.0 ± 0.7 kcal/mol

reactant: N#Cc1cc(=O)[nH]c(=O)[nH]1
product: N#Cc1cc(=O)nc(O)[nH]1
barrier: 49.3 ± 0.7 kcal/mol
reaction energy: 16.8 ± 0.7 kcal/mol

reactant: N#Cc1cc(=O)[nH]c(=O)[nH]1
product: N#CC(=N)C=C=O.N=C=O
barrier: 64.9 ± 0.7 kcal/mol
reaction energy: 55.6 ± 0.7 kcal/mol

reactant: N#Cc1cc(=O)[nH]c(=O)[nH]1
product: N#CC1=CC(=O)[NH2+]C([O-])=N1
barrier: 84.1 ± 0.7 kcal/mol
reaction energy: 44.1 ± 0.7 kcal/mol

reactant: N#Cc1cc(=O)[nH]c(=O)[nH]1
product: N#CC(=N)CC(=O)N=C=O
barrier: 89.4 ± 0.7 kcal/mol
reaction energy: 31.5 ± 0.7 kcal/mol

---

reactant: CC/N=C(/O)C(N)=O
product: CCNC(=O)C(N)=O
barrier: 31.6 ± 0.6 kcal/mol
reaction energy: -20.2 ± 0.6 kcal/mol

---

reactant: CC(C)(C)CC(=O)NCCC#N
product: C=C=N.C=NC(=O)CC(C)(C)C
barrier: 67.9 ± 0.8 kcal/mol
reaction energy: 61.2 ± 0.8 kcal/mol

reactant: CC(C)(C)CC(=O)NCCC#N
product: CC(C)(C)/C=C(\O)NCCC#N
barrier: 73.1 ± 0.8 kcal/mol
reaction energy: 29.0 ± 0.8 kcal/mol

reactant: CC(C)(C)CC(=O)NCCC#N
product: CC(C)(C)C.N#CCCN=C=O
barrier: 88.7 ± 0.8 kcal/mol
reaction energy: 20.7 ± 0.8 kcal/mol

reactant: CC(C)(C)CC(=O)NCCC#N
product: CC(C#N)NC(=O)CC(C)(C)C
barrier: 118.2 ± 0.8 kcal/mol
reaction energy: 4.0 ± 0.8 kcal/mol

---

reactant: CC(=O)OCC(=O)NCCF
product: CC(=O)OC/C(O)=N\CCF
barrier: 51.4 ± 0.8 kcal/mol
reaction energy: 16.6 ± 0.8 kcal/mol

reactant: CC(=O)OCC(=O)NCCF
product: CC1(O)OCC(=O)N1CCF
barrier: 55.6 ± 0.8 kcal/mol
reaction energy: 6.0 ± 0.8 kcal/mol

reactant: CC(=O)OCC(=O)NCCF
product: CC(=O)N(CCF)C(=O)CO
barrier: 65.1 ± 0.8 kcal/mol
reaction energy: 8.8 ± 0.8 kcal/mol

reactant: CC(=O)OCC(=O)NCCF
product: C=CF.CC(=O)OCC(=N)O
barrier: 71.9 ± 0.8 kcal/mol
reaction energy: 32.1 ± 0.8 kcal/mol

reactant: CC(=O)OCC(=O)NCCF
product: C=C(O)OCC(=O)NCCF
barrier: 74.9 ± 0.8 kcal/mol
reaction energy: 28.1 ± 0.8 kcal/mol

reactant: CC(=O)OCC(=O)NCCF
product: COC(C)=O.O=C=NCCF
barrier: 95.8 ± 0.8 kcal/mol
reaction energy: 19.5 ± 0.8 kcal/mol

reactant: CC(=O)OCC(=O)NCCF
product: CC(=O)OC[C@@]1(O)NC[C@H]1F
barrier: 96.8 ± 0.8 kcal/mol
reaction energy: 28.1 ± 0.8 kcal/mol

---

reactant: C#CCc1cc(=O)[nH]c(=O)[nH]1
product: C#CCc1cc(=O)nc(O)[nH]1
barrier: 49.4 ± 0.8 kcal/mol
reaction energy: 17.6 ± 0.8 kcal/mol

reactant: C#CCc1cc(=O)[nH]c(=O)[nH]1
product: C#CCC(=N)C=C=O.N=C=O
barrier: 65.9 ± 0.8 kcal/mol
reaction energy: 58.8 ± 0.8 kcal/mol

reactant: C#CCc1cc(=O)[nH]c(=O)[nH]1
product: O=C1NC(=O)C2C=CC=C2N1
barrier: 70.7 ± 0.8 kcal/mol
reaction energy: -21.5 ± 0.8 kcal/mol

reactant: C#CCc1cc(=O)[nH]c(=O)[nH]1
product: C=C1CC2=CC(=O)NC(=O)N12
barrier: 73.9 ± 2.2 kcal/mol
reaction energy: -3.5 ± 0.8 kcal/mol

reactant: C#CCc1cc(=O)[nH]c(=O)[nH]1
product: C#CCC1=[NH+]C([O-])=NC(=O)C1
barrier: 85.4 ± 0.8 kcal/mol
reaction energy: 41.0 ± 0.8 kcal/mol